Calculated reactions, lowest barriers found (electronic energies, gas phase; reactants and products apart; closed-shell steps only)

OSC1=CN1

| product | barrier (kcal/mol) | reaction energy (kcal/mol) |
|---|---|---|
| N=C[C]SO | 3.7 ± 0.3 | -32.5 ± 0.3 |

C=CN1NN1.N=C(C=C=O)N=O

| product | barrier (kcal/mol) | reaction energy (kcal/mol) |
|---|---|---|
| N=C1[C@@H]2C[C@H](N3NN3)N1OC2=O | 15.1 ± 2.2 | -57.3 ± 0.8 |
| N=C(C#COCCN1NN1)N=O | 51.2 ± 0.8 | 21.1 ± 0.9 |
| C#COCC(C(=N)N=O)N1NN1 | 77.9 ± 0.8 | 26.6 ± 2.2 |

C[C@@H]1CP[C@H](ON)C1

| product | barrier (kcal/mol) | reaction energy (kcal/mol) |
|---|---|---|
| CC1CPC(=O)C1.N | 54.0 ± 2.1 | -36.3 ± 0.6 |
| CC1CC=PC1.NO | 56.2 ± 0.6 | 13.0 ± 0.6 |

C/C=C(/CCC)C(S)Cl

| product | barrier (kcal/mol) | reaction energy (kcal/mol) |
|---|---|---|
| C/C=C(\C=S)CCC.Cl | 30.1 ± 0.7 | 10.1 ± 0.6 |
| CCC/C(=C/S)C(C)Cl | 46.7 ± 0.6 | -4.6 ± 0.6 |
| C=C/C(=C/Cl)CCC.S | 49.2 ± 0.6 | 15.3 ± 0.6 |
| CCC[C@@]1(CC)S[C@@H]1Cl | 53.2 ± 0.7 | -5.8 ± 0.6 |

N=C1C=[O+][C-]=N1.O=C1CNO1

| product | barrier (kcal/mol) | reaction energy (kcal/mol) |
|---|---|---|
| O=C(CN[O-])Nc1coc#[n+]1 | 22.4 ± 2.2 | -37.9 ± 2.2 |

C=C1C[C@@H](N)[C@@H](O)S1

| product | barrier (kcal/mol) | reaction energy (kcal/mol) |
|---|---|---|
| CC(=S)CC(N)C=O | 46.9 ± 0.6 | 9.3 ± 0.6 |
| C=C(S)CC(N)C=O | 54.5 ± 0.6 | 13.7 ± 0.6 |
| C=C(C)SC(O)C=N | 64.3 ± 0.6 | 22.1 ± 0.6 |
| N[C@@H]1CC(=S)C[C@@H]1O | 74.0 ± 2.1 | 1.4 ± 0.6 |
| C=C1[CH-]C(N)C(O)[SH+]1 | 77.3 ± 0.6 | 67.8 ± 0.6 |